Lowest calculated barriers found (electronic energies, gas phase; products apart; closed-shell steps only; from a machine-learned potential)

reaction, barrier, reaction energy (kJ/mol)
CC(=O)O/C=C\OCC1CC1 >> C=C=O.O=CCOCC1CC1  286 ± 2  130 ± 2
CC(=O)O/C=C\OCC1CC1 >> C=C=O.O/C=C\OCC1CC1  317 ± 2  145 ± 2
[SiH3]CO/C=C\Cl >> C=[SiH2].O=CCCl  230 ± 2  85 ± 2
O/C=C/OCF >> O=CCOCF  249 ± 2  -41 ± 2
O/C=C/OCF >> F.OC1=COC1  302 ± 2  102 ± 2
O/C=C/OCF >> [CH2-]/[O+]=C\C(O)F  304 ± 2  184 ± 2
O/C=C/OCF >> C#COCF.O  330 ± 2  141 ± 2
O/C=C/OCF >> C=O.O/C=C/F  349 ± 2  77 ± 2
CO/C=C/F >> C=[O+][CH-]CF  244 ± 2  187 ± 1
CO/C=C/F >> CC(F)C=O  308 ± 8  -101 ± 1
CO/C=C/F >> C#COC.F  345 ± 2  126 ± 1
CP(C)/C=C/OCO >> C=O.CP(C)CC=O  154 ± 2  35 ± 2
CP(C)/C=C/OCO >> C=O.CP(C)/C=C/O  210 ± 2  62 ± 2
CP(C)/C=C/OCO >> CP(C)C1COCO1  304 ± 2  -11 ± 2
N#CCCO/C=C/CN >> C=CC#N.NCCC=O  201 ± 3  27 ± 3
N#CCCO/C=C/CN >> NCC1COCC=C=N1  268 ± 3  129 ± 3
N#CCCO/C=C/CN >> C=CC#N.NC/C=C/O  280 ± 3  67 ± 3
N#CCCO/C=C/CN >> N#CCCO/C=[C-]/C[NH3+]  303 ± 3  289 ± 3
N#CCCO/C=C/CN >> N=C=CCO/C=C/CN  401 ± 3  111 ± 3
N#CCCO/C=C/CN >> N=C1CCO/C1=C/CN  405 ± 3  -6 ± 3
N#CCCO/C=C/CN >> C=COCCC#N.C=N  437 ± 3  91 ± 3
O=C(O)/C=C/OCC1CC1 >> C=C1CC1.O=CCC(=O)O  245 ± 2  105 ± 2
O=C(O)/C=C/OCC1CC1 >> C=C(C)CO/C=C/C(=O)O  306 ± 9  -32 ± 2
O=C(O)/C=C/OCC1CC1 >> O.O=C=C=COCC1CC1  329 ± 2  185 ± 2
O=C(O)/C=C/OCC1CC1 >> O=C(O)C[C@H]1OC[C@@H]2C[C@@H]21  377 ± 2  -59 ± 2
C=COCc1cccs1 >> C=C1SC=CC1CC=O  149 ± 3  -1 ± 3
C=COCc1cccs1 >> C=C.O=Cc1cccs1  298 ± 3  17 ± 3
C=COCc1cccs1 >> C#C.OCc1cccs1  345 ± 3  137 ± 3
C=COCc1cccs1 >> C=CO/C=C1\C=CCS1  383 ± 3  61 ± 3
C=COCc1cccs1 >> C=CO/C=C\C=C/C=S  397 ± 3  120 ± 3
C=C(C)/C=C/OC >> COC1C=C(C)C1  170 ± 1  51 ± 1
C=C(C)/C=C/OC >> C=C(C)C(C)C=O  311 ± 8  -61 ± 1
C=C(C)/C=C/OC >> CC(C)=CC1CO1  329 ± 1  28 ± 1
C=C/C=C/OCC(C)C >> C=C(C)C.C=CCC=O  214 ± 2  49 ± 2
C=C/C=C/OCC(C)C >> C=CC(C=O)CC(C)C  275 ± 9  -43 ± 2
C=C/C=C/OCC(C)C >> C/C=C/[C@H]1O[C@@H]1C(C)C  406 ± 2  17 ± 2
SCO/C=C/c1ccc(Cl)cc1 >> C=S.O=CCc1ccc(Cl)cc1  148 ± 4  51 ± 4
SCO/C=C/c1ccc(Cl)cc1 >> C=S.O/C=C/c1ccc(Cl)cc1  191 ± 4  73 ± 4
SCO/C=C/c1ccc(Cl)cc1 >> S[C@H]1O[C@@H]1/C=C1\C=CC(Cl)=CC1  440 ± 4  148 ± 4
C#C/C=C\OCNC(C)=O >> CC(=O)N1C=C=CCOC1  286 ± 3  19 ± 3
C#C/C=C\OCNC(C)=O >> C#CC=C.CC(=O)NC=O  291 ± 3  -13 ± 3